Addition: 25 computed examples (gas phase, electronic energies; relative to separate molecules; closed-shell steps only; from a machine-learned potential, ±0.7 kcal/mol)

(reaction energy, barrier; kcal/mol)
CBC.O/C=C\CCO>>CB(C)C(CO)CCO  -26  2
C=C/C=C/O.C=P>>C=CC(C=O)PC  -34  9
CCSC(=N)O.N#C/N=C\S>>CCS/C(O)=[NH+]/C(S)[N-]C#N  11  13
C=CO.O/C=C/F>>C[C@@H](O)[C@@H](F)C=O  -37  22
C#N.O/C=C/C(F)F>>N=CC(C=O)C(F)F  -14  24
Cc1[nH][nH]ooc1O.O=c1socc1F>>C[C@@]1([C@H]2OSC(=O)[C@@H]2F)NNOOC1=O  -39  24
BO.O/C=C/C(F)(F)F>>OBC(O)CC(F)(F)F  -34  26
O/C=C/C(F)F.[N-]=[N+]=N>>[N-]=[N+]=NC(O)CC(F)F  -19  26
CC(=O)O.CP(C)/C=C/O>>CP(C)C(C=O)C(C)(O)O  -7  26
CC(=O)O.CP(C)/C=C/O>>CC(=O)OC(O)CP(C)C  -18  27
C=CO.O/C=C/C1CCC1>>O=CCC(O)CC1CCC1  -32  29
C=P.O/C=C\OC(F)(F)F>>CPO/C=C\OC(F)(F)F  -32  31
CC(=O)O/C=C/O.Cl>>CC(=O)OC(Cl)CO  -20  32
C=[N+]=[N-].CC(=O)/C=C/O>>C=[N+]([NH-])C(C=O)C(C)=O  5  35
CO/C=C\O.c1cc[nH]c1>>CO[C@@H](C=O)[C@H]1CC=CN1  -7  37
C=CO.NC/C=C\O>>NCC(CO)CC=O  -27  39
C=C/C=C\OC.O/C=C/F>>C=CCC(OC)O/C=C/F  -17  39
CC(=O)N/C=C/O.c1ccncc1>>CC(=O)N[C@@H](C=O)[C@H]1CC=CC=N1  -5  40
C1=NCCOC1.CON=C=C=O>>CON=C=COC1COCC=N1  -12  42
Nc1ccccc1.O/C=C\S>>NC1=C[C@@H]([C@@H](S)C=O)CC=C1  4  42
NN.O/C=C\c1cccs1>>NNC(O)Cc1cccs1  -21  43
C=C(C)/C=C/O.CN(C)C>>CC(C)=CC(O)CN(C)C  -21  46
N#C/C=C/O.c1ccoc1>>N#C/C=C(/O)C1C=CCO1  -11  48
O/C=C/CCO.c1cc[nH]c1>>OC/C=C\[C@@H](O)[C@@H]1CC=CN1  2  49
CS.NC/C=C\O>>CSC(O)CCN  -17  50